Isomers by computed energy, kcal/mol (electronic energies, gas phase; best shapes found; from a machine-learned potential, ±0.6 kcal/mol)

isomer,energy
C=C/N=C(/Cl)C#N,0.0
N#CC1=NC(Cl)C1,4.2
[C-]#[N+]C(C)(Cl)C#N,7.9
N#CC1(Cl)CC=N1,8.2
[C-]#[N+]C1CC(Cl)=N1,21.2
N#C[C@@]1(Cl)[C@H]2CN21,30.4

isomer,energy
N=C1CCC2=C[SiH2]CCN12,0.0
N=C1CCC2=NCC[SiH2]C12,11.1
N=C=CCC1=C[SiH2]CCN1,37.2
C#CNC1[SiH2]CCNC1=C,67.1

isomer,energy
OC1=C2CC(CCS2)C1,0.0
OC=C=C1CCCCS1,4.8
C#CC1(O)CCCCS1,6.4
C=C1OC12CCCCS2,7.9
C#CC(=O)CCCCS,16.0
C=C=C(O)CCCC=S,23.1
C#CC(O)(S)CCC=C,28.6

isomer,energy
C=C1CCC(C)=C=C1Cl,0.0
C=C1CCC2(C)C(Cl)=C12,14.8
CC1=CCC2(C)C(Cl)=C12,15.4

isomer,energy
C[C@@]1(N)CN[C@@H](N)O1,0.0
CC(N)(O)C/N=C\N,0.6
CC(N)(O)CNC=N,3.6
CC(=N)CNC(N)O,6.9
CC(N)(CN)OC=N,9.7
C=C(N)CNC(N)O,12.4

isomer,energy
CN1C(=O)CNCC1(C)N,0.0
CNC(=O)CNCC(C)=N,9.4
C/N=C(\C)CNCC(N)=O,10.9
CN1C(O)=CNCC1(C)N,23.7